Isomers, calculated energies in kcal/mol (gas phase, no zero-point energy; best shapes found)

O=C1O[C@H]2SOCC[C@@]12P < C=C[C@@]1(P)C(=O)O[C@H]1SO < O=C=C1CCOSC1OP < O=C=C(P)CCOSC=O < O=C1P[C@]12CCOS[C@@H]2O < O[C@@]12O[C@H]3SOCC[C@]31P2
0, 10 ± 1, 12 ± 1, 15 ± 1, 20 ± 1, 30 ± 1

---

CC1CC=C(C=O)C1 < C/C=C/C=C(\C)C=O < C=C(C)/C=C(\C)C=O < C=C(C=O)C/C=C/C < C=C(C=O)[C@H]1C[C@@H]1C
0, 10 ± 1, 13 ± 1, 18 ± 1, 24 ± 1

---

N#CC1=NNS1 ≈ N#CC(=S)N=N < N#C[C-]1[NH+]2N=S12 < N#CC#[N+]N[S-]
0, 0, 6 ± 1, 41 ± 2

---

CC(=O)C(F)(Br)C=O < C=C(O)C(F)(Br)C=O < C=C1O[C@H](O)[C@@]1(F)Br
0, 9 ± 1, 19 ± 1

---

C/C(N)=N/CC=C=O < C/C(N)=N\CC=C=O < C#COC(C)(N)N=C
0, 1 ± 1, 44 ± 1

---

N[C@]1(F)CC[C@H](O)S1 < NC1(F)CCCOS1 < C=CCC(N)(F)SO < N=C(F)CCCOS ≈ CCCOSC(=N)F < NC1(F)CCC[O+]1[S-] < N=C(F)CCC[OH+][S-]
0, 18 ± 1, 29 ± 1, 31 ± 1, 31 ± 1, 50 ± 1, 55 ± 1